Loss of methanol, calculated (electronic energies, gas phase; products apart; closed-shell steps only; from a machine-learned potential)

(reaction energy; kcal/mol)
COC(C)(Cl)NCN | C/C(Cl)=N\CN.CO | 19.3 ± 0.6
C/C=C/C(O)(NC=S)OC | C/C=C/C(O)=N/C=S.CO | 11.3 ± 0.7
C=NC(OC)/C(C)=C(/O)CC | C=N/C=C(/C)C(=O)CC.CO | 5.5 ± 0.8
CN(C)C(C)(O)CO | CC(=O)N(C)C.CO | 1.0 ± 0.6
CCOC(C)(CC)OC | C/C=C(/C)OCC.CO | 22.9 ± 0.4
CCC(Cl)N(CCl)OC | CCC(Cl)/N=C/Cl.CO | -19.1 ± 0.6
CO[C@](N)(O)N[C@@H](O)Br | CO.N=C(O)NC(O)Br | 10.8 ± 0.6
C/C=C/C(O)(NC=S)OC | C/C=C/C(O)=N\C=S.CO | 18.2 ± 0.7
COC1(C)OCCN=C1Cl | CC1=C(Cl)N=CCO1.CO | 20.9 ± 0.7
C[BH-](C)[NH2+]CCO | C=[NH+][BH-](C)C.CO | 27.3 ± 0.5
COC1(O)CCC1=C=C=O | CO.O=C=C=C1CCC1=O | 11.2 ± 0.4
COC(Cl)=C=C(C)N | CC(=N)C#CCl.CO | 22.6 ± 0.6